Calculated reaction path (gas phase, no zero-point energy; machine-learned potential, ±3 kJ/mol)

C=CC(OC=N)C(=O)O → C=C/C(OC=[NH2+])=C(\[O-])O ([1,4] hydrogen shift)

Reactant (Å):
C 2.29 -1.05 0.43
C 1.73 0.01 -0.16
C 0.29 0.40 -0.00
O -0.36 -0.54 0.84
C -1.59 -0.17 1.26
N -2.13 0.91 0.92
C -0.34 0.49 -1.38
O -0.13 1.41 -2.13
O -1.08 -0.58 -1.71
H 1.72 -1.71 1.06
H 3.33 -1.26 0.27
H 2.30 0.66 -0.79
H 0.21 1.40 0.42
H -2.00 -0.94 1.91
H -3.05 0.99 1.34
H -1.41 -0.41 -2.60

Transition state (Å), 149 kJ/mol above it:
C 2.14 -0.39 1.05
C 1.57 0.18 -0.02
C 0.19 0.06 -0.44
O -0.49 -1.07 0.21
C -1.38 -0.66 1.05
N -1.55 0.60 1.19
C -0.19 0.24 -1.81
O 0.41 0.91 -2.63
O -1.39 -0.33 -2.11
H 1.60 -1.08 1.68
H 3.18 -0.20 1.28
H 2.15 0.85 -0.65
H -0.79 1.02 0.45
H -1.92 -1.43 1.59
H -2.21 0.99 1.85
H -1.55 -0.08 -3.03

Product (Å), at 140 kJ/mol:
C 2.33 -0.56 1.02
C 1.75 0.04 -0.03
C 0.37 -0.02 -0.40
O -0.38 -1.04 0.32
C -1.41 -0.64 0.95
N -1.80 0.60 0.97
C -0.14 0.34 -1.66
O 0.41 1.01 -2.52
O -1.44 -0.10 -1.87
H 1.78 -1.20 1.70
H 3.39 -0.44 1.20
H 2.33 0.67 -0.69
H -1.21 1.25 0.45
H -1.96 -1.40 1.49
H -2.60 0.89 1.51
H -1.65 0.21 -2.76

Bond lengths, start to saddle to product (Å; atoms in order): C3–H13 1.09, 1.64, 2.20; N6–H13 2.44, 1.14, 1.02